Easiest reactions found, calculated (electronic energies, gas phase; products apart)

Reactions of CCOCN1OCC1C
  C/C=N/COCC.C=O   energy change -25 ± 1 kcal/mol   Ea = 36 ± 2 kcal/mol  (retro-[2+2] cycloaddition)